Lowest calculated barriers found (electronic energies, gas phase; reactants and products apart; machine-learned potential, ±0.6 kcal/mol)

**C#CC=C=C=C.CN(N)[SiH3]**
- C#CCC#CC[SiH2]N(C)N: barrier 44 kcal/mol; reaction energy -40 kcal/mol  (addition)

---

**CCC(=S)OCP**
- C=P.CCC(=O)S: barrier 39 kcal/mol; reaction energy 11 kcal/mol
- C=P.CCC(O)=S: barrier 60 kcal/mol; reaction energy 14 kcal/mol
- C/C=C(\S)OCP: barrier 66 kcal/mol; reaction energy 18 kcal/mol  ([1,3] hydrogen shift)
- CC=C=S.OCP: barrier 77 kcal/mol; reaction energy 35 kcal/mol

---

**CN(C)C(O)(F)CN**
- CN(C)C(=O)CN.F: barrier 21 kcal/mol; reaction energy -2 kcal/mol  (loss of hydrogen fluoride)
- CNC.NCC(=O)F: barrier 33 kcal/mol; reaction energy 9 kcal/mol  (loss of dimethylamine)
- CN(C)/C(O)=C/N.F: barrier 40 kcal/mol; reaction energy 20 kcal/mol  (loss of hydrogen fluoride)
- C/N=C(/O)CN.CF: barrier 89 kcal/mol; reaction energy 20 kcal/mol  (loss of fluoromethane)